Easiest reactions found, calculated (gas phase, no zero-point energy; closed-shell steps only; from a machine-learned potential)

reaction, barrier, reaction energy (kJ/mol)
CN1CC=C(Br)CO1 >> C/N=C/C=C(/Br)CO  253 ± 9  -109 ± 2
CN1CC=C(Br)CO1 >> C=NC/C=C(/Br)CO  258 ± 2  -73 ± 2
CN1CC=C(Br)CO1 >> CNC/C=C(/Br)C=O  266 ± 2  -101 ± 2
CN1CC=C(Br)CO1 >> C=CC(Br)CON=C  272 ± 2  31 ± 2
O=C(Cl)ON1C=CBS1 >> O=C(Cl)O[BH-]1C=CN=[S+]1  80 ± 3  -134 ± 3
O=C(Cl)ON1C=CBS1 >> O=C(Cl)O/N=C/C=B/S  262 ± 3  83 ± 3